Computed reactions, easiest found (gas phase, electronic energies; relative to separate molecules; products apart, ions in contact)

C/N=C1\SC(=O)C12CC2

| product | barrier (kcal/mol) | reaction energy (kcal/mol) |
|---|---|---|
| CN=C=C1CC1.O=C=S | 42.4 ± 0.6 | 28.4 ± 0.6 |
| CN=C=S.O=C=C1CC1 | 52.1 ± 0.6 | 38.1 ± 0.6 |

C=C(N)[SiH3].CCS/N=C/O

| product | barrier (kcal/mol) | reaction energy (kcal/mol) |
|---|---|---|
| CCS/N=C/OC(C)(N)[SiH3] | 10.5 ± 0.7 | -16.6 ± 0.7 |
| CCSNC(O)CC(=N)[SiH3] | 23.4 ± 0.8 | -13.7 ± 0.7 |
| CCSN(CO)CC(=N)[SiH3] | 42.0 ± 0.7 | -4.0 ± 0.7 |

BN1C(C=S)=COC1C

| product | barrier (kcal/mol) | reaction energy (kcal/mol) |
|---|---|---|
| C/C=[N+]1/[BH2-]SC=C1C=O | 26.3 ± 0.7 | -12.6 ± 0.6 |
| C[C@H]1OC[C@]2(C=S)BN12 | 54.7 ± 0.6 | 24.9 ± 0.6 |

NPC1CC1.ON/C=C\Br

| product | barrier (kcal/mol) | reaction energy (kcal/mol) |
|---|---|---|
| NP(C1CC1)C(CBr)NO | 38.2 ± 0.7 | -29.4 ± 0.7 |
| N[P-]C1CC1.O/[NH+]=C\CBr | 39.2 ± 2.1 | 34.0 ± 2.1 |
| ONC(CBr)NPC1CC1 | 51.3 ± 0.7 | -20.7 ± 0.7 |
| NPCCCN(O)/C=C\Br | 68.7 ± 0.7 | -23.8 ± 0.7 |

C#C[C@H]1CCC[C@H]1CO

| product | barrier (kcal/mol) | reaction energy (kcal/mol) |
|---|---|---|
| C=C=CCCC/C=C/O | 53.3 ± 0.4 | 13.2 ± 0.4 |
| C=C1OC[C@@H]2CCC[C@H]12 | 56.9 ± 0.4 | -28.6 ± 0.4 |
| C#CC1CCCC1=C.O | 73.0 ± 0.4 | 10.6 ± 0.4 |
| C1=C[C@H]2CCC[C@H]2CO1 | 78.5 ± 0.4 | -29.2 ± 0.4 |

C[C@H](O)[C@]1(Br)CN1

| product | barrier (kcal/mol) | reaction energy (kcal/mol) |
|---|---|---|
| Br.CC(O)C1=NC1 | 33.8 ± 0.5 | 27.9 ± 0.5 |
| CC(O)C(=N)CBr | 50.0 ± 0.5 | -16.2 ± 0.5 |
| C/N=C(\Br)C(C)O | 59.2 ± 0.5 | -16.0 ± 0.5 |
| C=CC1(Br)CN1.O | 74.9 ± 0.5 | 18.5 ± 0.5 |
| BrC1CN1.CC=O | 75.8 ± 0.5 | 19.6 ± 0.5 |

CC[C@H](C)C#CO[C@@H](C)N

| product | barrier (kcal/mol) | reaction energy (kcal/mol) |
|---|---|---|
| CC=N.CCC(C)C=C=O | 19.7 ± 0.7 | -10.8 ± 0.7 |
| C=CN.CCC(C)C=C=O | 27.9 ± 0.7 | -7.8 ± 0.7 |
| C=C.CC=C=COC(C)N | 62.2 ± 0.7 | 25.1 ± 0.7 |
| CC=C=C(CC)OC(C)N | 79.0 ± 2.1 | -9.2 ± 0.7 |

O=C1[C@@H]2C[C@H]1[C@@H]2CF

| product | barrier (kcal/mol) | reaction energy (kcal/mol) |
|---|---|---|
| O=C=CC/C=C/CF | 31.8 ± 0.6 | -16.6 ± 0.6 |
| C=CC(C=C=O)CF | 34.2 ± 0.6 | -16.5 ± 0.6 |

C=COC1=C=NN2NN2C1

| product | barrier (kcal/mol) | reaction energy (kcal/mol) |
|---|---|---|
| C=COC(=C)C#N.N1=NN1 | 1.9 ± 0.7 | -48.2 ± 0.7 |
| C=COC12[C]N=NNN1C2 | 23.8 ± 2.1 | -0.3 ± 0.7 |
| C=COC#C/N=N/NN=C | 37.4 ± 0.7 | -26.8 ± 0.7 |

[BH3-][S+](C)C(=O)CCC(C)=O

| product | barrier (kcal/mol) | reaction energy (kcal/mol) |
|---|---|---|
| [BH3-][S+](C)C1=CCC(C)(O)O1 | 42.1 ± 0.7 | 11.1 ± 0.7 |
| BSC(=O)CCC(C)=O.C | 71.3 ± 0.8 | -8.8 ± 0.7 |
| [BH3-][S+](C)/C(O)=C/CC(C)=O | 78.5 ± 0.7 | 13.0 ± 0.7 |

C/C(=C\C(=N)S)O/C(C)=N/O

| product | barrier (kcal/mol) | reaction energy (kcal/mol) |
|---|---|---|
| C/C(=C\C(N)=S)O/C(C)=N/O | 27.7 ± 0.8 | -11.3 ± 0.8 |
| C/C(=C\C#N)O/C(C)=N/O.S | 52.9 ± 0.8 | 3.7 ± 0.8 |

C=C(CC)CC([SiH3])Br

| product | barrier (kcal/mol) | reaction energy (kcal/mol) |
|---|---|---|
| C=C(CC)CC[SiH2]Br | 50.1 ± 0.6 | -36.0 ± 0.6 |
| CC[C@]1(C)C[C@@H](Br)[SiH2]1 | 58.0 ± 2.1 | -3.4 ± 0.6 |
| CC[C@]1(C)C[C@]1([SiH3])Br | 72.1 ± 2.1 | 5.1 ± 0.6 |
| CC[C@H]1C[C@H]1[C@H]([SiH3])Br | 74.8 ± 0.6 | 6.3 ± 0.6 |
| C[C@H]1C[C@@H]1C[C@@H]([SiH3])Br | 79.8 ± 2.1 | 6.4 ± 0.6 |